Calculated relative energies of isomers, kJ/mol (electronic energies, gas phase; best shapes found; ±2 kJ/mol)

C=CC(=S)C=C=O  0
C=CC(=O)C=C=S  17
O=C=CCC=C=S  58
O=C1[C@@H]2C[C@H]1C2=S  127

O=C(O)C1=CC=C(Cl)C1  0
O=C(O)C1=CCC(Cl)=C1  7
O=C(O)C1=CC=CC1Cl  20
O=C(O)C1=CC(Cl)C=C1  22